Easiest reactions found, calculated (gas phase, electronic energies; closed-shell steps only; from a machine-learned potential)

**CC1=COC(=C=S)C(=O)C1**

| product | barrier (kcal/mol) | reaction energy (kcal/mol) | kind |
|---|---|---|---|
| CC1=COC(=C=S)C(O)=C1 | 67 ± 1 | 8 ± 1 | [1,3] hydrogen shift |
| C=C(C)C1OC(=C=O)C1=S | 72 ± 2 | 26 ± 1 | [3,3] sigmatropic shift |

---

**CC1N=C(OCF)CN1**

| product | barrier (kcal/mol) | reaction energy (kcal/mol) | kind |
|---|---|---|---|
| C/C=N/CC(=N)OCF | 64 ± 1 | 7 ± 1 |  |
| C/C=N\CC(=N)OCF | 66 ± 1 | 10 ± 1 |  |
| C/C=N/C(C=N)OCF | 71 ± 1 | 20 ± 1 |  |
| CC1N=C(OCF)[CH-][NH2+]1 | 74 ± 1 | 42 ± 1 | [1,2] hydrogen shift |
| C=NC(C)/N=C/OCF | 84 ± 1 | 20 ± 1 |  |